Lowest calculated barriers found (gas phase, electronic energies; products apart; closed-shell steps only)

From CCOCON
- CCOC[NH2+][O-]: Ea = 246 ± 9 kJ/mol   reaction energy 68 ± 2 kJ/mol  ([1,2] shift of a group)

From CC1CC(O)=C(C#N)CON1
- CC1CC(=O)C(=C=N)CON1: Ea = 178 ± 3 kJ/mol   reaction energy 67 ± 3 kJ/mol  ([1,5] hydrogen shift)
- C=C(C#N)[C@@H](O)C[C@H](C)N=O: Ea = 230 ± 3 kJ/mol   reaction energy 84 ± 3 kJ/mol
- CC(=N)C/C(O)=C(/C#N)CO: Ea = 263 ± 3 kJ/mol   reaction energy -131 ± 3 kJ/mol
- C[C@@H]1CC(=O)[C@H](C#N)CON1: Ea = 265 ± 3 kJ/mol   reaction energy -16 ± 3 kJ/mol  ([1,3] hydrogen shift)
- C=C(C#N)C(=O)CC(C)NO: Ea = 326 ± 3 kJ/mol   reaction energy 16 ± 3 kJ/mol

From COCC(=O)OP(=O)(O)O
- COC=C=O.O=P(O)(O)O: Ea = 194 ± 3 kJ/mol   reaction energy 174 ± 3 kJ/mol
- COCC(=O)OP(=O)([O-])[OH2+]: Ea = 217 ± 3 kJ/mol   reaction energy 134 ± 3 kJ/mol  ([1,3] hydrogen shift)
- COCC(=O)[OH+]P(=O)([O-])O: Ea = 313 ± 3 kJ/mol   reaction energy 149 ± 3 kJ/mol  ([1,3] hydrogen shift)
- CO/C=C(/O)OP(=O)(O)O: Ea = 344 ± 3 kJ/mol   reaction energy 83 ± 3 kJ/mol  ([1,3] hydrogen shift)

From CO/C=C/CC(=O)O
- C=CCOC.O=C=O: Ea = 214 ± 1 kJ/mol   reaction energy 3 ± 1 kJ/mol  (loss of carbon dioxide)
- COC1CCC(=O)O1: Ea = 229 ± 1 kJ/mol   reaction energy -53 ± 1 kJ/mol
- C/C=C/OC.O=C=O: Ea = 325 ± 1 kJ/mol   reaction energy -22 ± 1 kJ/mol  (loss of carbon dioxide)